Calculated reaction path (gas phase, electronic energies; from a machine-learned potential, ±3 kJ/mol)

CO[C@H](C)[C@@H](CS)CNO → CO[C@H](C)[C@H](C=N)CS.O (loss of water)

25
reactant, positions in Å
C 1.596 -0.855 -2.559
O 0.530 -0.803 -1.640
C 0.904 -0.346 -0.347
C 1.719 -1.400 0.381
C -0.393 0.041 0.364
C -0.133 0.502 1.806
S -0.214 -0.792 3.080
C -1.109 1.130 -0.435
N -2.558 1.088 -0.285
O -2.900 1.663 0.994
H 1.162 -1.044 -3.538
H 2.139 0.094 -2.585
H 2.301 -1.658 -2.331
H 1.514 0.565 -0.465
H 2.627 -1.634 -0.173
H 2.020 -1.060 1.370
H 1.133 -2.309 0.498
H -1.042 -0.838 0.371
H -0.836 1.280 2.082
H 0.869 0.926 1.898
H -1.542 -0.936 3.055
H -0.708 2.117 -0.173
H -0.932 0.956 -1.496
H -2.947 1.754 -0.944
H -3.512 1.019 1.354

25
transition state, 254 kJ/mol above the reactant
C 1.234 -1.125 -2.511
O 0.315 -0.996 -1.450
C 0.887 -0.482 -0.261
C 1.687 -1.551 0.466
C -0.267 0.090 0.566
C 0.232 0.754 1.857
S 0.277 -0.317 3.323
C -1.043 1.081 -0.284
N -2.082 0.568 -1.008
O -3.257 1.772 0.148
H 0.669 -1.454 -3.379
H 1.711 -0.165 -2.734
H 2.011 -1.862 -2.299
H 1.553 0.355 -0.526
H 2.461 -1.955 -0.186
H 2.177 -1.149 1.351
H 1.031 -2.361 0.778
H -0.954 -0.723 0.809
H -0.380 1.620 2.098
H 1.255 1.115 1.742
H -1.047 -0.469 3.427
H -1.845 1.707 0.424
H -0.447 1.871 -0.751
H -2.322 1.203 -1.768
H -4.167 1.937 0.448

25
product, -152 kJ/mol relative to the reactant
C 1.533 -1.439 -2.446
O 0.517 -1.063 -1.544
C 0.995 -0.396 -0.384
C 1.703 -1.345 0.563
C -0.231 0.283 0.212
C 0.090 1.148 1.446
S -0.012 0.288 3.039
C -0.872 1.144 -0.844
N -2.109 1.439 -0.785
O -3.203 0.578 1.726
H 1.042 -1.835 -3.329
H 2.144 -0.576 -2.730
H 2.186 -2.210 -2.032
H 1.699 0.390 -0.702
H 2.550 -1.818 0.070
H 2.079 -0.816 1.436
H 1.015 -2.117 0.905
H -0.959 -0.476 0.501
H -0.592 1.993 1.489
H 1.103 1.550 1.382
H -1.347 0.166 3.006
H -3.003 0.874 0.820
H -0.220 1.526 -1.633
H -2.381 2.054 -1.546
H -4.038 0.115 1.661

Bond lengths, start to saddle to product (Å; atoms in order): C8–H22 1.10, 1.24, 2.72; N9–O10 1.44, 2.04, 2.87; O10–H22 2.52, 1.44, 0.97